Easiest reactions found, calculated (gas phase, electronic energies; reactants and products apart; closed-shell steps only; from a machine-learned potential)

reaction, barrier, reaction energy (kJ/mol)
C=COC(C)=O.NN >> C=COC(C)(O)NN  168 ± 2  -4 ± 2
BrC1(C2CN2)CC1 >> [CH2-]/[NH+]=C/C1(Br)CC1  200 ± 2  85 ± 2
BrC1(C2CN2)CC1 >> CC(=N)C1(Br)CC1  266 ± 9  -80 ± 2
BrC1(C2CN2)CC1 >> N=CCC1(Br)CC1  266 ± 9  -59 ± 2
BrC1(C2CN2)CC1 >> C/N=C/C1(Br)CC1  274 ± 2  -45 ± 2
BrC1(C2CN2)CC1 >> Br.C1CC1=C1CN1  308 ± 2  174 ± 2
C=CC1CO1.O=[O+][O-] >> C1O[C@@H]1[C@@H]1COOO1  16 ± 2  -227 ± 2
C=CC1CO1.O=[O+][O-] >> C1OOO[C@@H]1[C@H]1CO1  20 ± 1  -231 ± 2
C=C.COO >> CCOOC  185 ± 1  -90 ± 1
CCC1NC1=O.F/C(S)=C(\S)Br >> CC[C@@H]1N[C@@]1(O)[C@](F)(S)C(=S)Br  87 ± 4  -111 ± 4
CCC1NC1=O.F/C(S)=C(\S)Br >> CC[C@@H]1N[C@@]1(O)S/C(Br)=C(\F)S  106 ± 4  -78 ± 4
C=CO.C=COC(F)(F)F >> CC(CC=O)OC(F)(F)F  120 ± 3  -151 ± 3
C=CO.C=COC(F)(F)F >> O=CCCCOC(F)(F)F  136 ± 3  -141 ± 3
C=CO.C=COC(F)(F)F >> C=COC(C)OC(F)(F)F  205 ± 3  -93 ± 3
C=CO.C=COC(F)(F)F >> C=COCCOC(F)(F)F  244 ± 3  -66 ± 3
C=CF.FB(F)F >> FB(F)CC(F)F  134 ± 2  35 ± 2
C=CF.FB(F)F >> FCC(F)B(F)F  194 ± 2  98 ± 2
C=CF.FB(F)F >> F.F/C=C/B(F)F  211 ± 2  106 ± 2
C=CF.FB(F)F >> F.F/C=C\B(F)F  220 ± 2  114 ± 2
C=CF.FB(F)F >> C=C(F)B(F)F.F  243 ± 2  124 ± 2
C=C(C#N)O/C=N/C >> C#CC#N.CNC=O  201 ± 2  61 ± 2
C=C(C#N)O/C=N/C >> C=N[C@@H]1O[C@@]1(C)C#N  288 ± 2  33 ± 2
C=C(C#N)O/C=N/C >> C=C=C=NN(C)C=O  297 ± 3  146 ± 2
C=C(C#N)O/C=N/C >> C=C=C=N.CN=C=O  323 ± 2  121 ± 2
C=C(C#N)O/C=N/C >> C#CC#N.C/N=C/O  358 ± 2  109 ± 2